Calculated barriers (gas phase, no zero-point energy; ±0.6 kcal/mol)

# CC1CC(N)=CCO1
* C=CC(=C)N.CC=O, barrier 47 kcal/mol
* CC1CC(=N)CCO1, barrier 68 kcal/mol
* C/C=C/C(N)=C\CO, barrier 73 kcal/mol